Easiest reactions found, calculated (gas phase, no zero-point energy; reactants and products apart; closed-shell steps only)

**CCOP1CC1.CCSP(C)O**

| product | barrier (kJ/mol) | reaction energy (kJ/mol) |
|---|---|---|
| CCCCP(OCC)P(C)(O)=S | 318 ± 9 | -187 ± 4 |

**NB1CCC1S**

| product | barrier (kJ/mol) | reaction energy (kJ/mol) |
|---|---|---|
| CCC1SB1N | 196 ± 2 | -70 ± 2 |
| NBCCC=S | 201 ± 2 | +9 ± 2 |
| NB1CCCS1 | 212 ± 2 | -169 ± 2 |
| C=CB(N)CS | 266 ± 2 | -30 ± 2 |
| CCB(N)C=S | 274 ± 2 | -23 ± 2 |
| NB1C=CC1.S | 288 ± 2 | +90 ± 2 |
| N=BCCCS | 294 ± 2 | +18 ± 2 |
| CCC(S)B=N | 297 ± 2 | +26 ± 2 |